[3+2] cycloaddition: 15 computed examples (gas phase, electronic energies; relative to separate molecules; from a machine-learned potential)

(barrier, reaction energy; eV)
- C=[O+][O-].O/C=C/c1ccccc1 → O[C@H]1OOC[C@@H]1c1ccccc1: -0.27 ± 0.02, -2.96 ± 0.02
- C=CO.C=[O+][O-] → OC1CCOO1: -0.13 ± 0.01, -3.04 ± 0.01
- C=[O+][O-].CC(C)(C)/C=C\O → CC(C)(C)[C@H]1COO[C@H]1O: -0.08 ± 0.02, -3.00 ± 0.02
- C[Si](C)(C)/C=C/O.O=[O+][O-] → C[Si](C)(C)[C@H]1OOO[C@@H]1O: 0.08 ± 0.04, -2.42 ± 0.04
- COc1ccc(/C=C\O)cc1.O=[O+][O-] → COc1ccc([C@H]2OOO[C@H]2O)cc1: 0.09 ± 0.02, -2.47 ± 0.02
- C=[O+][O-].O/C=C/c1ccccc1 → O[C@H]1COO[C@@H]1c1ccccc1: 0.12 ± 0.02, -2.65 ± 0.02
- C=[N+](C)[O-].CC(=O)/C=C/O → CC(=O)[C@H]1ON(C)C[C@@H]1O: 0.49 ± 0.03, -1.13 ± 0.03
- C=CO.C=[N+](C)[O-] → CN1CCC(O)O1: 0.50 ± 0.02, -1.57 ± 0.02
- O/C=C/c1cccs1.O=[O+][O-] → O/C=C/C12C=C[CH-][S+]1OOO2: 0.57 ± 0.09, 0.01 ± 0.04
- C#CC/C=C/O.C#[N+][O-] → O/C=C/Cc1cnoc1: 0.67 ± 0.03, -3.38 ± 0.03
- C=CO.C=[N+]=[N-] → OC1CN=NC1: 0.82 ± 0.02, -1.45 ± 0.02
- C=[N+]=[N-].CS/C=C\O → CS[C@H]1N=NC[C@H]1O: 0.85 ± 0.02, -1.35 ± 0.02
- C=C(C)/C=C\O.C=[N+]=[N-] → C=C(C)[C@H]1N=NC[C@H]1O: 0.94 ± 0.03, -1.38 ± 0.03
- CN=[N+]=[N-].CS/C=C\O → CS[C@H]1N=NN(C)[C@H]1O: 0.99 ± 0.03, -1.10 ± 0.03
- CN=[N+]=[N-].O/C=C/c1cccs1 → CN1N=N[C@H]2C=C(/C=C/O)S[C@H]21: 1.21 ± 0.04, -0.48 ± 0.04